Lowest calculated barriers found (gas phase, no zero-point energy; reactants and products apart; closed-shell steps only)

CCC1=C=CC(O)CC1=O

| product | reaction energy (kJ/mol) | barrier (kJ/mol) |
|---|---|---|
| C#CC(CC)C(=O)CC=O | -41 ± 2 | 169 ± 2 |
| C=C=C(CC)C(=O)CC=O | -67 ± 2 | 194 ± 2 |
| C#C[C@@]1(CC)C(=O)C[C@H]1O | -4 ± 2 | 202 ± 9 |
| C=C(O)C(=C=CC=O)CC | -39 ± 2 | 206 ± 2 |
| CCC1=C2CC(CC2=O)O1 | 28 ± 2 | 277 ± 2 |
| CC[C@@H]1C(=O)C[C@@H]2C=C1O2 | 72 ± 2 | 353 ± 2 |

C[C@@]1(CN)CO[C@@]1(C)F

| product | reaction energy (kJ/mol) | barrier (kJ/mol) |
|---|---|---|
| C=C(C)CN.CC(=O)F | -14 ± 3 | 261 ± 3 |
| C/C(F)=C(/C)CN.C=O | 91 ± 3 | 291 ± 3 |

PC1=CCN=C1

| product | reaction energy (kJ/mol) | barrier (kJ/mol) |
|---|---|---|
| PC1=CN=CC1 | 0 ± 2 | 115 ± 2 |
| Pc1cc[nH]c1 | -64 ± 2 | 145 ± 2 |
| C1=NC[C@@H]2P[C@H]12 | 3 ± 2 | 226 ± 9 |
| P=C1C=NCC1 | 1 ± 2 | 296 ± 2 |
| [C-]#[N+]C/C=C/P | 97 ± 2 | 342 ± 2 |

CBCC#C[C@@H](O)[C@@H](Cl)NC

| product | reaction energy (kJ/mol) | barrier (kJ/mol) |
|---|---|---|
| CBCC#CC(O)/C=N\C.Cl | 100 ± 3 | 115 ± 3 |
| CBC=C=C=CC(Cl)NC.O | 78 ± 3 | 247 ± 3 |
| CN[C@H](Cl)[C@H](O)C1=CCB1C | -72 ± 3 | 268 ± 3 |
| CBCC#CC=O.CNCCl | 74 ± 3 | 411 ± 3 |

CCSC(=C=O)/C(Cl)=N/NS

| product | reaction energy (kJ/mol) | barrier (kJ/mol) |
|---|---|---|
| CCSC(=C=O)/C(Cl)=[NH+]/N[S-] | 120 ± 3 | 165 ± 3 |
| C=C.O=CC(=S)/C(Cl)=N/NS | 135 ± 3 | 232 ± 3 |
| O=C1CCS/C1=C(\Cl)NNS | -68 ± 3 | 284 ± 3 |

C#CN(C#C)OC=C

| product | reaction energy (kJ/mol) | barrier (kJ/mol) |
|---|---|---|
| C#CN=C=CCC=O | -297 ± 2 | 42 ± 2 |

C#CC(=C)C=C.CC([SiH3])CS

| product | reaction energy (kJ/mol) | barrier (kJ/mol) |
|---|---|---|
| C#C/C(C)=C/C[SiH2]C(C)CS | -136 ± 3 | 132 ± 3 |
| C=C=C(C=C)C[SiH2]C(C)CS | -132 ± 3 | 154 ± 3 |
| C#C/C(C)=C\C[SiH2]C(C)CS | -143 ± 3 | 200 ± 3 |

CC#CN.CC1NC(=O)S1

| product | reaction energy (kJ/mol) | barrier (kJ/mol) |
|---|---|---|
| CC1N=C(O)S1.CC=C=N | 25 ± 3 | 83 ± 3 |
| CC(=C=N)[C@@]1(O)N[C@H](C)S1 | -27 ± 3 | 152 ± 3 |